Isomers by computed energy, kJ/mol (electronic energies, gas phase; best shapes found; ±3 kJ/mol)

FO[C@]1(F)CC[C@H](F)N1 < FCN1CCC1(F)OF < FOC1(F)CCCN1F
0, 123, 234